Calculated start, saddle point and product (electronic energies, gas phase; ±3 kJ/mol)

CC(=O)C(P)NCN → C[C@@]1(O)NCN[C@H]1P

Start (Å)
C -1.88 0.62 -0.32
C -0.48 0.86 -0.81
O -0.15 1.93 -1.27
C 0.49 -0.32 -0.86
P -0.11 -1.54 -2.15
N 0.69 -1.09 0.36
C 1.25 -0.33 1.46
N 0.40 0.79 1.88
H -2.53 0.46 -1.19
H -2.23 1.50 0.21
H -1.96 -0.26 0.32
H 1.46 0.09 -1.16
H 1.16 -2.08 -2.44
H -0.10 -0.64 -3.24
H -0.16 -1.56 0.64
H 2.20 0.07 1.12
H 1.45 -1.03 2.27
H 0.94 1.62 2.09
H -0.14 0.56 2.70

Saddle point (Å), 146 kJ/mol above the start
C -1.76 0.53 -0.16
C -0.26 0.73 -0.16
O 0.16 1.97 -0.54
C 0.58 -0.46 -0.72
P -0.29 -1.51 -1.98
N 0.98 -1.28 0.42
C 1.29 -0.31 1.45
N 0.30 0.79 1.30
H -2.13 0.64 -1.18
H -2.23 1.32 0.44
H -2.06 -0.45 0.21
H 1.47 -0.00 -1.15
H 0.87 -1.97 -2.63
H -0.52 -0.47 -2.91
H 0.20 -1.86 0.72
H 2.28 0.10 1.27
H 1.25 -0.75 2.45
H 0.60 1.82 0.77
H -0.41 0.80 2.02

Product (Å), -17 kJ/mol from the start
C -1.72 0.58 -0.10
C -0.21 0.69 -0.01
O 0.18 1.91 -0.63
C 0.59 -0.48 -0.66
P -0.31 -1.46 -1.96
N 1.00 -1.36 0.44
C 1.25 -0.39 1.50
N 0.24 0.67 1.38
H -2.05 0.74 -1.12
H -2.17 1.34 0.53
H -2.06 -0.40 0.23
H 1.49 -0.03 -1.08
H 0.84 -1.93 -2.63
H -0.50 -0.38 -2.85
H 0.22 -1.95 0.70
H 2.24 0.04 1.34
H 1.23 -0.85 2.49
H 0.61 2.42 0.06
H -0.55 0.47 1.99

Bond lengths, start to saddle to product (Å; atoms in order): N8–H18 1.01, 1.20, 2.23; C2–N8 2.84, 1.57, 1.46; O3–H18 3.55, 1.39, 0.96


C=NCN(C)C(Cl)OCC → C=NC.CCO/C(Cl)=N/C

Start (Å)
C -0.04 0.15 2.55
N -0.44 -0.86 1.90
C -1.48 -0.62 0.90
N -1.13 -1.18 -0.40
C -1.12 -2.64 -0.38
C 0.09 -0.64 -0.91
Cl 0.24 -1.09 -2.68
O 0.07 0.72 -0.77
C 1.35 1.33 -0.95
C 1.19 2.81 -0.73
H -0.45 1.15 2.39
H 0.73 0.02 3.31
H -2.38 -1.12 1.23
H -1.68 0.45 0.79
H -1.01 -3.01 -1.39
H -0.32 -3.04 0.25
H -2.08 -2.98 0.02
H 0.99 -1.08 -0.46
H 1.71 1.11 -1.96
H 2.05 0.89 -0.23
H 0.47 3.22 -1.44
H 0.84 3.02 0.28
H 2.14 3.31 -0.88

Saddle point (Å), 190 kJ/mol above the start
C 0.64 -0.44 1.86
N -0.54 -1.13 2.05
C -1.50 -0.62 1.19
N -1.07 -1.14 -0.23
C -1.20 -2.59 -0.37
C 0.00 -0.54 -0.72
Cl 1.04 -1.41 -1.83
O -0.11 0.79 -0.93
C 1.12 1.53 -0.99
C 0.76 2.99 -0.94
H 0.57 0.66 1.92
H 1.48 -0.83 2.43
H -2.49 -1.03 1.34
H -1.54 0.47 1.08
H -1.38 -2.82 -1.42
H -0.33 -3.13 -0.02
H -2.07 -2.89 0.21
H 0.92 -0.57 0.70
H 1.63 1.28 -1.92
H 1.76 1.24 -0.16
H 0.11 3.25 -1.76
H 0.26 3.23 -0.00
H 1.67 3.59 -1.01

Product (Å), 33 kJ/mol from the start
C 0.74 -0.58 2.08
N -0.48 -1.24 2.52
C -1.56 -0.61 2.30
N -1.23 -1.05 -0.84
C -1.31 -2.50 -0.85
C -0.19 -0.46 -1.20
Cl 1.28 -1.28 -1.74
O -0.14 0.88 -1.24
C 1.12 1.56 -1.27
C 0.81 3.03 -1.12
H 0.56 0.41 1.64
H 1.41 -0.47 2.94
H -2.50 -1.06 2.60
H -1.59 0.36 1.80
H -1.48 -2.86 -1.87
H -0.39 -2.96 -0.47
H -2.14 -2.80 -0.23
H 1.25 -1.21 1.35
H 1.62 1.36 -2.21
H 1.75 1.20 -0.45
H 0.16 3.37 -1.93
H 0.31 3.22 -0.17
H 1.73 3.60 -1.15

Bond lengths, start to saddle to product (Å; atoms in order): C3–N4 1.45, 1.57, 3.19; C6–H18 1.10, 1.69, 3.03; C1–H18 3.42, 1.20, 1.09


C=C=C1[Si@H](C)S[C@]1(CC)SC → C=CC1=C(CC)S[SiH]1C.C=S

Start (Å)
C -1.53 2.52 -0.96
C -0.61 1.62 -0.74
C 0.34 0.75 -0.52
Si 2.11 0.57 -1.06
C 2.43 -0.32 -2.66
S 2.18 -0.63 0.71
C 0.34 -0.34 0.55
C -0.31 0.06 1.86
C -0.21 -0.98 2.96
S -0.29 -1.91 -0.15
C -2.03 -1.49 -0.34
H -2.32 2.35 -1.69
H -1.53 3.46 -0.43
H 2.91 1.80 -1.00
H 3.49 -0.58 -2.75
H 2.17 0.32 -3.50
H 1.84 -1.23 -2.71
H -1.35 0.31 1.65
H 0.17 0.99 2.17
H -0.70 -1.91 2.67
H 0.84 -1.21 3.18
H -0.67 -0.61 3.87
H -2.54 -1.43 0.62
H -2.48 -2.30 -0.92
H -2.15 -0.56 -0.89

Saddle point (Å), 155 kJ/mol above the start
C -1.59 2.24 -1.21
C -0.98 1.10 -0.87
C 0.27 0.67 -0.43
Si 2.02 0.56 -1.01
C 2.43 -0.30 -2.60
S 2.18 -0.62 0.79
C 0.37 -0.27 0.69
C -0.31 0.03 2.01
C -0.18 -1.08 3.05
S -0.35 -1.82 -0.17
C -1.96 -1.38 -0.39
H -2.58 2.23 -1.65
H -1.13 3.20 -1.03
H 2.77 1.84 -0.94
H 3.50 -0.47 -2.67
H 2.13 0.32 -3.45
H 1.91 -1.25 -2.65
H -1.36 0.26 1.81
H 0.15 0.95 2.39
H -0.67 -1.99 2.71
H 0.86 -1.30 3.25
H -0.65 -0.77 3.98
H -2.59 -1.18 0.47
H -2.44 -1.81 -1.26
H -1.68 0.09 -0.88

Product (Å), 41 kJ/mol from the start
C -1.54 1.60 -1.70
C -1.21 1.24 -0.45
C 0.13 0.92 -0.03
Si 1.82 0.88 -0.79
C 2.18 -0.32 -2.15
S 2.32 0.23 1.21
C 0.54 0.52 1.20
C -0.24 0.33 2.47
C -0.02 -1.03 3.11
S -0.59 -2.54 -0.52
C -1.72 -1.90 -1.47
H -2.56 1.83 -1.97
H -0.79 1.68 -2.48
H 2.40 2.20 -1.11
H 3.26 -0.43 -2.30
H 1.75 0.03 -3.09
H 1.75 -1.30 -1.92
H -1.30 0.48 2.25
H 0.06 1.12 3.16
H -0.33 -1.83 2.44
H 1.03 -1.18 3.35
H -0.59 -1.11 4.03
H -2.75 -1.77 -1.13
H -1.51 -1.58 -2.48
H -2.00 1.17 0.29

Changing bonds at start, saddle and product (Å; atoms numbered as listed): C7–S10 1.82, 1.91, 3.68; C11–H25 1.09, 1.57, 3.56; C2–H25 2.67, 1.23, 1.09